Isomers, calculated energies in kcal/mol (gas phase, no zero-point energy; best shapes found; ±0.7 kcal/mol)

| isomer | energy |
|---|---|
| CCCC(C)c1cnco1 | 0.0 |
| CCCCCc1cnco1 | 0.4 |
| C=N[C@@H]1CCC[C@@H](C)C1=O | 4.6 |
| C[C@@H]1CCC[C@]12C=NCO2 | 5.6 |
| CC1=C(/C=N\CO)CCC1 | 16.9 |
| C=CCCCC1=CNCO1 | 32.0 |
| C[C@@H]1CCC[C@]12[C]NCO2 | 38.3 |
| C[C@@H]1CCC[C@]12[CH-][NH+]=CO2 | 47.1 |